Retro-[2+1] cycloaddition: 4 computed examples (gas phase, no zero-point energy; products apart)

(barrier, reaction energy; kcal/mol)
C[C@@]12CPO[C@@H]1C2=O>>CC1=COPC1.[C-]#[O+]  33.4 ± 0.6  -25.2 ± 0.6
CC1(N=S)CO1>>C=O.CC#[N+][S-]  19.1 ± 2.1  -8.0 ± 2.0
O=C(Cl)CC1NC1=O>>N=CCC(=O)Cl.[C-]#[O+]  36.1 ± 0.6  -14.7 ± 0.6
CSC1(C)NC1=O>>CSC(C)=N.[C-]#[O+]  32.6 ± 0.5  -22.1 ± 0.5